Computed reactions, easiest found (gas phase, electronic energies; reactants and products apart; closed-shell steps only; from a machine-learned potential)

reaction, barrier, reaction energy (kcal/mol)
C=C(C)/C(CN)=C(\O)C#CO -> CC(C)=C(CN)C(=O)C#CO | 22.2 ± 0.8 | -7.7 ± 0.8
C=C(C)/C(CN)=C(\O)C#CO -> C=C(C)C(=C=C=C=O)CN.O | 49.5 ± 0.8 | 1.2 ± 0.8
C=C(C)/C(CN)=C(\O)C#CO -> C#CO.C=C(C)C(=C=O)CN | 72.0 ± 0.9 | 18.5 ± 0.8
CS[C@H](C)C[C@@H](P)C(=O)F -> CS[C@H](C)C[C@H]1PC1=O.F | 60.5 ± 0.7 | 39.2 ± 0.7
CS[C@H](C)C[C@@H](P)C(=O)F -> CSC(C)CC(P)=C=O.F | 61.9 ± 0.7 | 28.2 ± 0.7
CS[C@H](C)C[C@@H](P)C(=O)F -> C=C(C)SC.O/C(F)=C\P | 68.7 ± 0.7 | 41.0 ± 0.7
CS[C@H](C)C[C@@H](P)C(=O)F -> CSC(C)C/C(P)=C(/O)F | 77.2 ± 0.7 | 20.5 ± 0.7
CS[C@H](C)C[C@@H](P)C(=O)F -> C=CCC(P)C(=O)F.CS | 77.6 ± 0.8 | 25.6 ± 0.7
CS[C@H](C)C[C@@H](P)C(=O)F -> CSC(C)C.O=C(F)C=P | 83.7 ± 2.1 | 25.2 ± 0.7
CS[C@H](C)C[C@@H](P)C(=O)F -> CS[C@H](C)C[C@H](C=O)PF | 87.2 ± 0.7 | -0.5 ± 0.7
CS[C@H](C)C[C@@H](P)C(=O)F -> CS[C@H](C)C[C@H]1PO[C@H]1F | 91.8 ± 0.7 | 12.8 ± 0.7
CS[C@H](C)C[C@@H](P)C(=O)F -> CS[C@H](C)C[C@H](F)P.[C-]#[O+] | 97.1 ± 0.7 | 21.9 ± 0.7
CC(C)=C(N)C=C=C=O -> C=C(C)/C(N)=C\C=C=O | 28.3 ± 0.6 | -8.5 ± 0.7
CC(C)=C(N)C=C=C=O -> CC(C)=C1C=C=C(O)N1 | 68.7 ± 0.6 | 11.2 ± 0.6
C=NB(C)CC.CCSCCO -> CCSCCOCNB(C)CC | 48.4 ± 0.8 | -23.8 ± 0.8
C=NB(C)CC.CCSCCO -> C=NB(CC)SCCO.CCC | 96.9 ± 0.8 | -13.2 ± 0.8
CC/N=C(/O)NN -> CCNC(=O)NN | 28.9 ± 0.5 | -21.7 ± 0.5
CC/N=C(/O)NN -> CCN=C=O.NN | 43.4 ± 0.5 | 5.0 ± 0.5
CC/N=C(/O)NN -> CCN=C=NN.O | 60.2 ± 0.5 | 23.3 ± 0.5
C=CCNSC.OC1NC1=S -> CSNCCCN1C(=S)C1O | 50.4 ± 0.8 | -24.7 ± 0.8
C=CCNSC.OC1NC1=S -> CSNCC(C)S[C]C(=N)O | 50.8 ± 0.8 | -12.4 ± 0.8
C=CCNSC.OC1NC1=S -> CSNCCCS[C]C(=N)O | 51.5 ± 0.8 | -11.8 ± 0.8